Computed reactions, easiest found (gas phase, electronic energies; relative to separate molecules; ±2 kJ/mol)

product, barrier, reaction energy (kJ/mol)

**C#N.CN(C)/C=C\O**
CN(C)C(C=N)C=O	114	-45  (addition)
C=NC(C=O)N(C)C	159	-27  (addition)
CN(C)/C=C\OC=N	230	-30  (addition)

**C=COC.CN(C)/C=C/B(O)O**
COC(C)OB(O)/C=C/N(C)C	195	-76  (addition)

**CN(C)/C=C/CCl.Cl**
CN(C)C(Cl)CCCl	17	-83  (addition)
CN(C)CC(Cl)CCl	184	-51  (addition)